Calculated reactions and barriers (gas phase, electronic energies; relative to separate molecules; products apart, ions in contact; closed-shell steps only)

C[N+](=[CH2:3])[O-:4].N#CC[CH:1]=[CH2:2] → CN1[CH2:3][CH2:2][CH:1](CC#N)[O:4]1 ([3+2] cycloaddition): formed C1–O4, C2–C3; Ea = 0.39 ± 0.03 eV   ΔE -1.49 ± 0.03 eV

C=CC[C:1]#[N:2].C[N+](=[CH2:3])[O-:4] → C=CC[C:1]1=[N:2][CH2:3]N(C)[O:4]1 ([3+2] cycloaddition): formed C1–O4, N2–C3; Ea = 0.62 ± 0.03 eV   ΔE -1.00 ± 0.03 eV

C=C[CH2:2]C#[N:1].C[N+](=[CH2:3])[O-:4] → C=C[CH:2]=C=[N:1][CH2:3]N(C)[OH:4] (addition): broken C2–H5; formed N1–C3, H5–O4; Ea = 1.41 ± 0.03 eV   ΔE +0.24 ± 0.03 eV

C=C[CH2:2]C#[N:1].C=[N+](C)[O-] → C=C[CH:2]=C=[NH:1].C=[N+](C)[O-] (hydrogen shift, carried by another molecule): broken C2–H3; formed N1–H3; Ea = 1.70 ± 0.03 eV   ΔE +0.98 ± 0.03 eV

C([CH2:1][C:2]#[N:3])=[CH2:4].C[N+](=[CH2:5])[O-:6] → CN([CH2:5][N+:3]#[C-:2])[O:6][CH2:4]C=[CH2:1] (two become one): broken C1–C2; formed N3–C5, C4–O6; Ea = 3.05 ± 0.03 eV   ΔE +0.50 ± 0.03 eV

---

C[N+](=[CH2:3])[O-:4].c1ccc(O[C:1]#[N:2])cc1 → CN1[CH2:3][N:2]=[C:1](Oc2ccccc2)[O:4]1 ([3+2] cycloaddition): formed C1–O4, N2–C3; Ea = 0.55 ± 0.04 eV   ΔE -1.49 ± 0.04 eV

C[N+](=[CH2:3])[O-:4].N#CO[c:1]1cccc[cH:2]1 → CN1[CH2:3][C@:1]2(OC#N)C=CC=C[C@@H:2]2[O:4]1 ([3+2] cycloaddition): formed C1–C3, C2–O4; Ea = 1.04 ± 0.04 eV   ΔE -0.01 ± 0.04 eV

C[N+](=[CH2:3])[O-:4].N#COc1cc[cH:1][cH:2]c1 → CN1[CH2:3][C@H:2]2C=C(OC#N)C=C[C@H:1]2[O:4]1 (cycloaddition): formed C1–O4, C2–C3; Ea = 1.11 ± 0.04 eV   ΔE +0.05 ± 0.04 eV

C[N+](=[CH2:3])[O-:4].N#CO[c:1]1cccc[cH:2]1 → CN1[CH2:3][C@@H:2]2C=CC=C[C@:1]2(OC#N)[O:4]1 (cycloaddition): formed C1–O4, C2–C3; Ea = 1.15 ± 0.04 eV   ΔE -0.25 ± 0.04 eV

C[N+](=[CH2:3])[O-:4].N#COc1cc[cH:2][cH:1]c1 → CN1[CH2:3][C@H:2]2C=CC(OC#N)=C[C@H:1]2[O:4]1 ([3+2] cycloaddition): formed C1–O4, C2–C3; Ea = 1.17 ± 0.04 eV   ΔE +0.08 ± 0.04 eV

C=[N+](C)[O-:3].N#C[O:1][c:2]1ccccc1 → C=[N+](C)[O:3][c:2]1ccccc1.N#C[O-:1] (substitution at carbon): broken O1–C2; formed C2–O3; Ea = 1.82 ± 0.04 eV   ΔE +0.43 ± 0.04 eV

---

N#Cc1ccc(F)[cH:2][cH:1]1.[O+](=[O:3])[O-:4] → N#CC1=CC=C(F)[C@@H:2]2[C@H:1]1[O:3]O[O:4]2 ([3+2] cycloaddition): formed C1–O3, C2–O4; Ea = 0.66 ± 0.04 eV   ΔE -0.86 ± 0.04 eV

N#C[c:1]1ccc(F)c[cH:2]1.[O+](=[O:3])[O-:4] → N#C[C@:1]12C=CC(F)=C[C@H:2]1[O:3]O[O:4]2 ([3+2] cycloaddition): formed C1–O4, C2–O3; Ea = 0.76 ± 0.04 eV   ΔE -0.66 ± 0.04 eV

---

N#C[SH:1].[O+](=[O:2])[O-:3] → N#C[S:1][O:2]O[OH:3] (addition): broken S1–H4; formed S1–O2, H4–O3; Ea = 0.65 ± 0.02 eV   ΔE -1.43 ± 0.02 eV

N#C[SH:1].O=[O+][O-:2] → N#C[S-:1].O=[O+][OH:2] (hydrogen transfer between molecules): broken S1–H3; formed H3–O2; Ea = 0.67 ± 0.09 eV   ΔE +0.02 ± 0.09 eV

---

CC(=O)C[C:1]#[N:2].[O+](=[O:3])[O-:4] → CC(=O)C[C:1]1=[N:2][O:3]O[O:4]1 ([3+2] cycloaddition): formed C1–O4, N2–O3; Ea = 0.82 ± 0.03 eV   ΔE -0.82 ± 0.03 eV

C[C:1](CC#N)=[O:2].[O+](=[O:3])[O-:4] → C[C:1]1(CC#N)[O:2][O:3]O[O:4]1 ([3+2] cycloaddition): formed C1–O4, O2–O3; Ea = 0.99 ± 0.03 eV   ΔE +0.26 ± 0.03 eV

CC(=O)[CH2:1]C#N.[O+](=[O:2])[O-:3] → CC(=O)[CH:1](C#N)[O:2]O[OH:3] (addition): broken C1–H4; formed C1–O2, H4–O3; Ea = 1.10 ± 0.09 eV   ΔE -1.57 ± 0.03 eV

N#CCC(=O)[CH3:1].[O+](=[O:2])[O-:3] → N#CCC(=O)[CH2:1][O:2]O[OH:3] (addition): broken C1–H4; formed C1–O2, H4–O3; Ea = 1.21 ± 0.09 eV   ΔE -1.74 ± 0.03 eV

---

FC(F)(F)[C:1]#[N:2].[O+](=[O:3])[O-:4] → FC(F)(F)[C:1]1=[N:2][O:3]O[O:4]1 ([3+2] cycloaddition): formed C1–O4, N2–O3; Ea = 0.76 ± 0.03 eV   ΔE -0.89 ± 0.03 eV

---

C[Si](C)(C)[C:1]#[N:2].[O+](=[O:3])[O-:4] → C[Si](C)(C)[C:1]1=[N:2][O:3]O[O:4]1 ([3+2] cycloaddition): formed C1–O4, N2–O3; Ea = 0.77 ± 0.03 eV   ΔE -0.55 ± 0.03 eV

---

N#CCc1ccc[cH:2][cH:1]1.[O+](=[O:3])[O-:4] → N#CCC1=CC=C[C@@H:2]2[C@H:1]1[O:4]O[O:3]2 (cycloaddition): formed C1–O4, C2–O3; Ea = 0.53 ± 0.04 eV   ΔE -1.00 ± 0.04 eV

N#CC[c:1]1cccc[cH:2]1.[O+](=[O:3])[O-:4] → N#CC[C@:1]12C=CC=C[C@H:2]1[O:3]O[O:4]2 ([3+2] cycloaddition): formed C1–O4, C2–O3; Ea = 0.70 ± 0.04 eV   ΔE -1.04 ± 0.04 eV

[O+](=[O:3])[O-:4].c1ccc(C[C:1]#[N:2])cc1 → c1ccc(C[C:1]2=[N:2][O:3]O[O:4]2)cc1 ([3+2] cycloaddition): formed C1–O4, N2–O3; Ea = 0.81 ± 0.04 eV   ΔE -0.83 ± 0.04 eV

---

C(=[O:3])[O:4][OH:5].N#CO[c:1]1cccc[cH:2]1 → C([OH:3])=[O:4].N#CO[C@:1]12C=CC=C[C@H:2]1[O:5]2 (exchange): broken O4–O5, O5–H6; formed C1–O5, C2–O5, O3–H6; Ea = 1.24 ± 0.04 eV   ΔE -0.93 ± 0.04 eV

C(=[O:3])[O:4][OH:5].N#COc1cc[cH:1][cH:2]c1 → N#COC1=C[C@@H:2]([O:3]C=[O:4])[C@@H:1]([OH:5])C=C1 (two become one): broken O4–O5; formed C1–O5, C2–O3; Ea = 1.25 ± 0.04 eV   ΔE -1.81 ± 0.04 eV

---

CO[CH2:2]C#[N:1].OO[CH:4]=[O:3] → CO[CH:2]=C=[N:1][CH:4](OO)[OH:3] (addition): broken C2–H5; formed N1–C4, H5–O3; Ea = 2.21 ± 0.03 eV   ΔE +1.23 ± 0.03 eV

---

COC(=O)[C:1]#[N:2].c1cc[cH:4]c([OH:3])c1 → COC(=O)[C:1](=[NH:2])[CH:4]1C=CC=CC1=[O:3] (addition): broken O3–H5; formed C1–C4, N2–H5; Ea = 1.24 ± 0.04 eV   ΔE +0.15 ± 0.04 eV

CO[C:1](C#N)=[O:2].c1cc[cH:4]c([OH:3])c1 → CO[C@@:1](C#N)([OH:2])[C@@H:4]1C=CC=CC1=[O:3] (addition): broken O3–H5; formed C1–C4, O2–H5; Ea = 1.37 ± 0.04 eV   ΔE +0.50 ± 0.04 eV

N#CC(=O)O[CH3:1].Oc1c[cH:2]cc[cH:3]1 → N#CC(=O)O[CH2:1][CH:3]1C=C[CH2:2]C=C1O (addition): broken C1–H4; formed C1–C3, H4–C2; Ea = 3.30 ± 0.04 eV   ΔE +0.36 ± 0.04 eV

COC(=O)[C:1]#[N:2].Oc1cc[cH:3]cc1 → COC(=O)[C:1](=[NH:2])[c:3]1ccc(O)cc1 (addition): broken C3–H4; formed C1–C3, N2–H4; Ea = 4.19 ± 0.10 eV   ΔE -0.76 ± 0.04 eV

---

N#CC[C:1]#[CH:2].c1cc[cH:4]c([OH:3])c1 → N#CC[C:1](=[CH2:2])[CH:4]1C=CC=CC1=[O:3] (addition): broken O3–H5; formed C1–C4, C2–H5; Ea = 1.39 ± 0.04 eV   ΔE -0.97 ± 0.04 eV

N#CC[C:1]#[CH:2].c1cc[cH:4]c([OH:3])c1 → N#CC/[CH:1]=[CH:2]/[CH:4]1C=CC=CC1=[O:3] (addition): broken O3–H5; formed C1–H5, C2–C4; Ea = 1.48 ± 0.04 eV   ΔE -0.89 ± 0.04 eV

C#CC[C:1]#[N:2].Oc1c[cH:4]cc[cH:3]1 → C#CC[C:1]1=[N:2][C@@H:4]2C=C[C@H:3]1C(O)=C2 ([4+2] cycloaddition): formed C1–C3, N2–C4; Ea = 1.96 ± 0.04 eV   ΔE +0.94 ± 0.04 eV

N#C[CH2:1]C#[CH:2].O[c:3]1cccc[cH:4]1 → N#C[CH:1]=C=[CH:2][C@H:4]1C=CC=C[C@@H:3]1O (addition): broken C1–H5; formed C2–C4, H5–C3; Ea = 2.21 ± 0.04 eV   ΔE +0.39 ± 0.04 eV

N#CC[C:1]#[CH:2].c1ccc([OH:3])cc1 → N#CC[C:1](=[CH2:2])[O:3]c1ccccc1 (addition): broken O3–H4; formed C1–O3, C2–H4; Ea = 2.28 ± 0.04 eV   ΔE -1.42 ± 0.04 eV

C#C[CH2:2]C#[N:1].Oc1cc[cH:4][cH:3]c1 → C#C[CH:2]=C=[N:1][CH:3]1C=C(O)C=C[CH2:4]1 (addition): broken C2–H5; formed N1–C3, H5–C4; Ea = 2.31 ± 0.04 eV   ΔE +1.46 ± 0.04 eV